Easiest reactions found, calculated (electronic energies, gas phase; products in contact)

reaction, barrier, reaction energy (kcal/mol)
CN(C)CC(=O)O[O-]>>CN(C)/C=C(\[O-])OO,19.6 ± 0.6,7.8 ± 0.6
CN(C)CC(=O)O[O-]>>CN(C)/C=C(/[O-])OO,27.7 ± 0.6,7.8 ± 0.6
CN(C)CC(=O)O[O-]>>C[N-]CC(=O)OOC,74.7 ± 0.6,33.1 ± 0.6
C=C(C)CC(=O)O[O-]>>C=C(C)CC1([O-])OO1,11.9 ± 0.3,7.6 ± 0.3
C=C(C)CC(=O)O[O-]>>CC1(CC(=O)[O-])CO1,15.1 ± 0.3,-61.9 ± 0.3
C=C(C)CC(=O)O[O-]>>C=C(C)/C=C(\[O-])OO,19.3 ± 0.3,-5.1 ± 0.3
C=C(C)CC(=O)O[O-]>>C=C([CH2-])CC(=O)OO,30.7 ± 0.4,28.2 ± 0.3
C=C(C)CC(=O)O[O-]>>C=C(C)COC(=O)[O-],38.3 ± 0.3,-76.8 ± 0.3
O=C(Cc1ccc(F)cc1)O[O-]>>[O-]/C(=C/c1ccc(F)cc1)OO,15.7 ± 0.8,-3.3 ± 0.8
O=C(Cc1ccc(F)cc1)O[O-]>>C=C([O-])OOc1ccc(F)cc1,42.0 ± 0.9,19.5 ± 0.8
O=C(Cc1ccc(F)cc1)O[O-]>>O=C([O-])OCc1ccc(F)cc1,64.1 ± 2.2,-75.6 ± 0.8
O=C(CC(F)F)O[O-]>>[O-]/C(=C/C(F)F)OO,16.6 ± 0.6,-0.5 ± 0.6
O=C(CC(F)F)O[O-]>>O=C1CC(F)OO1.[F-],20.7 ± 0.6,-3.5 ± 0.6
O=C(CC(F)F)O[O-]>>O=C([O-])OCC(F)F,71.6 ± 2.1,-76.7 ± 0.6
O=C(CCF)O[O-]>>[O-]/C(=C/CF)OO,16.4 ± 0.5,-0.3 ± 0.5
O=C(CCF)O[O-]>>O=C1CCOO1.[F-],48.6 ± 0.6,-3.9 ± 0.5
O=C(CCF)O[O-]>>C=CC(=O)O[O-].F,64.5 ± 0.5,12.1 ± 0.5
O=C(CCF)O[O-]>>[O-]O/C(O)=C\CF,65.1 ± 0.5,33.0 ± 0.5
O=C(CCF)O[O-]>>O=C([O-])OCCF,68.0 ± 2.1,-78.4 ± 0.5
O=C(CCF)O[O-]>>[O-][OH+]/C([O-])=C\CF,69.3 ± 0.5,41.9 ± 0.5
CS(=O)CC(=O)O[O-]>>CS(=O)CC1([O-])OO1,12.2 ± 0.6,9.1 ± 0.6
CS(=O)CC(=O)O[O-]>>CS(=O)/C=C(\[O-])OO,18.2 ± 0.6,1.8 ± 0.6
CS(=O)CC(=O)O[O-]>>C=S([O-])CC(=O)OO,25.7 ± 0.6,24.8 ± 0.6
CS(=O)CC(=O)O[O-]>>C=C([O-])OOS(C)=O,42.8 ± 0.6,14.3 ± 0.6
CS(=O)CC(=O)O[O-]>>[CH2-][S+](O)CC(=O)O[O-],64.9 ± 0.6,35.5 ± 0.6